Computed reactions, easiest found (gas phase, no zero-point energy; products apart; from a machine-learned potential)

Reactions of C=CC#CC1NN1CC

| product | barrier (kcal/mol) | reaction energy (kcal/mol) |
|---|---|---|
| C=CC#C[CH-]/[NH+]=N/CC | 38.6 ± 0.6 | +1.5 ± 0.6 |
| C=CC=C=CN/N=C/C | 45.1 ± 0.6 | -16.1 ± 0.6 |
| C=CC#C[CH-]/[NH+]=N\CC | 50.4 ± 2.1 | -2.4 ± 0.6 |
| C=CC#CC(N)/N=C/C | 57.7 ± 2.1 | -31.8 ± 0.6 |
| C=C=C=[C-]C1N[NH+]1CC | 64.3 ± 0.7 | +59.3 ± 0.6 |
| C=C=C=C=CN(N)CC | 72.4 ± 0.6 | +8.9 ± 0.7 |

* * *

Reactions of C=C(OC(C)C(=C)CC)SC

| product | barrier (kcal/mol) | reaction energy (kcal/mol) |
|---|---|---|
| C/C=C(\CC)CCC(=O)SC | 22.8 ± 0.8 | -28.3 ± 0.8 |
| C#CSC.C=C(CC)C(C)O | 80.3 ± 0.8 | +34.1 ± 0.8 |
| [CH-]=C(OC(C)C(=C)CC)[SH+]C | 84.3 ± 0.8 | +83.3 ± 0.8 |

* * *

Reactions of C[C@H](Cl)[C@@H](C)PO

| product | barrier (kcal/mol) | reaction energy (kcal/mol) |
|---|---|---|
| C=CC(C)PO.Cl | 51.3 ± 0.5 | +17.8 ± 0.5 |
| C/C=C(/C)PO.Cl | 55.7 ± 0.5 | +17.8 ± 0.5 |
| C=CC(C)Cl.OP | 56.1 ± 0.5 | +30.6 ± 0.5 |
| CC(C)C(Cl)PO | 63.5 ± 0.5 | +1.5 ± 0.5 |
| CC(=P)C(C)Cl.O | 64.0 ± 0.5 | +28.7 ± 0.5 |
| CCC(C)Cl.O=P | 76.0 ± 0.5 | +24.7 ± 0.5 |
| C.CC(Cl)/C=P/O | 89.0 ± 2.1 | +15.5 ± 0.5 |

* * *

Reactions of C=C(/C(C)=C/CC)N(O)SN

| product | barrier (kcal/mol) | reaction energy (kcal/mol) |
|---|---|---|
| CC/C=C(C)/C(C)=[N+](/[O-])SN | 30.4 ± 0.8 | -8.1 ± 0.8 |
| CCC1CC(N(O)SN)=C1C | 40.5 ± 0.8 | +0.9 ± 0.8 |
| CC/C=C(C)/C(C)=N/O.N=S | 41.9 ± 0.8 | +17.9 ± 0.8 |
| C=C(/C(C)=C/CC)N(O)[SH]=N | 72.1 ± 0.8 | +30.8 ± 0.8 |

* * *

Reactions of CS[C@@H](POCN)[C@@H](N)Br

| product | barrier (kcal/mol) | reaction energy (kcal/mol) |
|---|---|---|
| Br.CS/C(=C\N)POCN | 22.8 ± 0.7 | +12.2 ± 0.7 |
| CSC(=P)C(N)Br.NCO | 60.8 ± 0.7 | +32.5 ± 0.7 |
| CS[C@@H](P)[C@@H](N)Br.NC=O | 69.5 ± 0.7 | +7.1 ± 0.7 |

* * *

Reactions of CCC(C)/N=N\C(=S)OF

| product | barrier (kcal/mol) | reaction energy (kcal/mol) |
|---|---|---|
| CC/C(C)=N\N=C(/S)OF | 28.8 ± 0.7 | -12.2 ± 0.7 |

* * *

Reactions of CCC#CC(F)(Br)CCl

| product | barrier (kcal/mol) | reaction energy (kcal/mol) |
|---|---|---|
| Br.CC=C=C=C(F)CCl | 48.5 ± 0.7 | +25.5 ± 0.7 |
| Br.CCC#C/C(F)=C/Cl | 51.8 ± 0.6 | +17.2 ± 0.7 |
| CCC1=C(Br)C1(F)CCl | 58.5 ± 2.1 | +8.0 ± 0.6 |
| CCC#C/C(Br)=C\Cl.F | 65.2 ± 0.6 | +9.5 ± 0.6 |
| CCC#C/C(Br)=C/Cl.F | 66.0 ± 0.6 | +9.8 ± 0.6 |
| CC=C=C=C(Br)CCl.F | 73.3 ± 0.6 | +17.2 ± 0.6 |
| CCC#CCC(F)(Cl)Br | 81.8 ± 0.6 | -1.0 ± 0.6 |

* * *

Reactions of NCP1CC=CO1

| product | barrier (kcal/mol) | reaction energy (kcal/mol) |
|---|---|---|
| NCP1CC1C=O | 52.9 ± 0.5 | +16.9 ± 0.5 |
| C1=COPC1.C=N | 55.4 ± 0.5 | +27.7 ± 0.5 |
| C1CP2CNC1O2 | 57.0 ± 0.5 | -14.8 ± 0.5 |
| N/C=P/C/C=C\O | 66.9 ± 0.5 | +22.9 ± 0.5 |
| C1OP2CNC1C2 | 74.0 ± 0.5 | -7.9 ± 0.5 |